Computed reactions, easiest found (gas phase, electronic energies; products apart; ±2 kJ/mol)

**C[Si@@H]1N=C[C@](N)(F)S1**
- C[SiH](F)/N=C\C(N)=S: ΔE -119 kJ/mol, activation energy 115 kJ/mol
- C[Si@@H]1N=C[C@](F)([S-])[NH2+]1: ΔE 95 kJ/mol, activation energy 140 kJ/mol
- C[SiH](S)/N=C\C(=N)F: ΔE 38 kJ/mol, activation energy 176 kJ/mol
- C[SiH]1N=CC(=N)S1.F: ΔE 17 kJ/mol, activation energy 176 kJ/mol
- C[Si@@H]1N[C@H]2N[C@@]2(F)S1: ΔE 77 kJ/mol, activation energy 298 kJ/mol

---

**C=C(Cl)CC1C=NC1**
- C=N/C=C/CC(=C)Cl: ΔE -25 kJ/mol, activation energy 145 kJ/mol
- C=C(Cl)CN1C=CC1: ΔE 57 kJ/mol, activation energy 217 kJ/mol
- C#CCC1C=NC1.Cl: ΔE 132 kJ/mol, activation energy 304 kJ/mol
- [C-]#[N+]CCCC(=C)Cl: ΔE -44 kJ/mol, activation energy 319 kJ/mol

---

**C[C@@H]([C@@H](C)O)[C@@H](O)S**
- C[C@H](C=S)[C@@H](C)O.O: ΔE 52 kJ/mol, activation energy 177 kJ/mol
- C=C[C@H](C)[C@@H](O)S.O: ΔE 65 kJ/mol, activation energy 293 kJ/mol
- C/C=C(/C)C(O)S.O: ΔE 53 kJ/mol, activation energy 304 kJ/mol
- C/C(=C/S)C(C)O.O: ΔE 54 kJ/mol, activation energy 314 kJ/mol